Isomers by computed energy, kJ/mol (electronic energies, gas phase; best shapes found; ±2 kJ/mol)

C/N=C1/CCC(N)C1 < C/N=C(\C)CC(C)=N < C=C(N)CC(=C)NC < C=C(N)C/C(C)=N\C < C=C(/C=C(\C)N)NC < C=C1CC(C)(N)N1C
0, 27, 44, 46, 50, 69